Calculated reactions (gas phase, electronic energies; relative to separate molecules)

Start: C=CCC(=C)O.O=C(Cl)SS
  C=CCC(C)(O)SSC(=O)Cl   barrier 82 ± 3 kJ/mol
  C=C(O)CCCSSC(=O)Cl   barrier 154 ± 3 kJ/mol
  C=C(O)CC(CC(=O)Cl)SS   barrier 179 ± 3 kJ/mol
  C=CCC(=C)OC(O)(Cl)SS   barrier 187 ± 3 kJ/mol
  C=C/C=C(\O)COC(Cl)SS   barrier 189 ± 3 kJ/mol
  C=CCC(=C)OC(=O)Cl.SS   barrier 214 ± 3 kJ/mol
  C=CCC(=O)COC(Cl)SS   barrier 235 ± 3 kJ/mol

---

Start: NC(O)C#COC(=O)C=O
  N.O=CC#COC(=O)C=O   barrier 173 ± 3 kJ/mol
  N=CC#COC(=O)C=O.O   barrier 226 ± 3 kJ/mol
  C#COC(=O)C=O.N=CO   barrier 246 ± 3 kJ/mol
  NC(O)C#CO[C]O.[C-]#[O+]   barrier 262 ± 3 kJ/mol

---

Start: C#CSCOC=C
  [C]1SCO[C@H]2C[C@@H]12   barrier 146 ± 2 kJ/mol
  C=COCC=C=S   barrier 194 ± 2 kJ/mol
  C=CC=C=S.C=O   barrier 231 ± 9 kJ/mol
  [C]1CC=COCS1   barrier 245 ± 2 kJ/mol

---

Start: NCOC=O.OCC1CSC1
  NCOC(O)OCC1CSC1   barrier 176 ± 3 kJ/mol
  NCO.O=COCC1CSC1   barrier 210 ± 3 kJ/mol
  NCO[C@H](O)[C@@H]1SC[C@@H]1CO   barrier 335 ± 3 kJ/mol